Calculated start, saddle point and product (electronic energies, gas phase; from a machine-learned potential, ±0.6 kcal/mol)

O=C(S)C(=O)Br → O=C(Br)C(O)=S ([1,3] hydrogen shift)

7
reactant, positions in Å
O -0.23 -0.38 1.51
C -0.19 -0.17 0.33
C 0.82 0.79 -0.32
O 0.82 1.02 -1.49
S -1.24 -0.89 -0.89
Br 2.05 1.56 0.92
H -1.90 -1.61 0.03

7
transition state, 35.6 kcal/mol above the reactant
O -0.43 -0.52 1.27
C -0.28 -0.21 0.05
C 0.77 0.78 -0.41
O 0.89 1.12 -1.54
S -1.36 -1.00 -0.96
Br 1.90 1.42 1.00
H -1.38 -1.26 0.68

7
product, 4.8 kcal/mol relative to the reactant
O -0.43 -0.51 1.19
C -0.38 -0.27 -0.11
C 0.71 0.73 -0.49
O 0.88 1.13 -1.59
S -1.33 -0.94 -1.24
Br 1.81 1.34 0.98
H -1.14 -1.15 1.34

Bond lengths, start to saddle to product (Å; atoms in order): S5–H7 1.34, 1.67, 2.59; O1–H7 2.55, 1.34, 0.97


COC(OC)SCO → C=O.COC(S)OC (loss of formaldehyde)

18
reactant, positions in Å
C -1.56 1.62 0.67
O -0.37 0.87 0.62
C -0.53 -0.38 0.02
O 0.61 -1.13 0.30
C 0.76 -1.40 1.69
S -0.75 -0.32 -1.78
C 0.90 0.32 -2.19
O 1.90 -0.66 -2.20
H -1.94 1.83 -0.33
H -2.33 1.09 1.24
H -1.32 2.56 1.17
H -1.43 -0.87 0.42
H 0.93 -0.49 2.25
H 1.62 -2.06 1.78
H -0.13 -1.91 2.08
H 1.11 1.12 -1.48
H 0.82 0.72 -3.19
H 1.89 -1.06 -1.32

18
transition state, 55.4 kcal/mol above the reactant
C -1.81 1.43 0.51
O -0.53 0.81 0.52
C -0.58 -0.54 0.10
O 0.68 -1.07 0.36
C 0.94 -1.19 1.76
S -0.93 -0.70 -1.67
C 1.47 0.60 -2.08
O 1.74 -0.57 -2.47
H -2.21 1.47 -0.50
H -2.50 0.89 1.16
H -1.67 2.44 0.90
H -1.35 -1.06 0.69
H 0.98 -0.22 2.23
H 1.91 -1.69 1.85
H 0.18 -1.80 2.24
H 1.01 0.79 -1.12
H 1.86 1.41 -2.69
H 0.99 -1.14 -2.01

18
product, 16.7 kcal/mol relative to the reactant
C -1.98 1.14 0.24
O -0.68 0.58 0.26
C -0.67 -0.81 0.08
O 0.60 -1.27 0.39
C 0.92 -1.10 1.76
S -1.10 -1.33 -1.60
C 2.11 0.99 -1.73
O 1.72 0.41 -2.71
H -2.45 0.99 -0.73
H -2.60 0.70 1.02
H -1.86 2.20 0.44
H -1.42 -1.27 0.73
H 1.01 -0.05 2.02
H 1.86 -1.61 1.92
H 0.15 -1.56 2.39
H 1.53 0.98 -0.79
H 3.06 1.54 -1.73
H -0.05 -0.71 -2.17

Bond lengths, start to saddle to product (Å; atoms in order): S6–C7 1.82, 2.76, 3.96; O8–H18 0.96, 1.05, 2.17; S6–H18 2.78, 2.00, 1.34


N#CC(=O)C(=O)[N+](=O)[O-] → N#CC(=O)C(=O)ON=O ([1,2] shift of a group)

9
reactant, positions in Å
O -0.22 0.46 -1.71
C -0.49 -0.23 -0.76
C 0.32 -0.18 0.53
O 0.40 -1.04 1.34
C -1.55 -1.24 -0.77
N -2.41 -2.01 -0.77
N 1.07 1.12 0.67
O 2.28 1.09 0.74
O 0.33 2.09 0.74

9
transition state, 26.3 kcal/mol above the reactant
O 0.03 0.21 -1.71
C -0.44 -0.30 -0.74
C 0.19 -0.23 0.64
O 0.18 -0.99 1.53
C -1.69 -1.07 -0.76
N -2.68 -1.66 -0.76
N 1.41 1.00 0.46
O 2.43 1.60 0.42
O 0.30 1.50 0.94

9
product, -17.8 kcal/mol relative to the reactant
O -0.18 0.53 -1.46
C -0.58 -0.16 -0.56
C -0.20 0.03 0.91
O -0.88 -0.48 1.76
C -1.55 -1.25 -0.79
N -2.28 -2.11 -1.03
N 1.97 0.87 -0.06
O 2.60 1.78 0.09
O 0.82 0.85 1.15

Changing bonds at start, saddle and product (Å; atoms numbered as listed): C3–N7 1.51, 1.74, 2.51; C3–O9 2.28, 1.76, 1.33